Calculated reaction path (electronic energies, gas phase; ±0.6 kcal/mol)

C=C1CNBNC(N)C1 → C=C(C)CNBNC=N

21
reactant, positions in Å
C -1.5 -0.7 -1.5
C -0.4 -0.8 -0.8
C 1.0 -0.7 -1.5
N 1.8 0.3 -0.9
B 1.7 1.1 0.2
N 0.8 1.1 1.2
C -0.4 0.3 1.5
N -1.6 1.1 1.3
C -0.4 -1.0 0.6
H -2.5 -0.8 -1.1
H -1.5 -0.5 -2.6
H 1.4 -1.7 -1.4
H 0.8 -0.6 -2.6
H 2.7 0.4 -1.5
H 2.6 1.9 0.3
H 0.8 1.8 1.9
H -0.4 -0.0 2.5
H -1.7 1.3 0.3
H -2.4 0.6 1.6
H 0.5 -1.6 0.9
H -1.3 -1.6 0.9

21
transition state, 51 kcal/mol above the reactant
C -1.6 -0.6 -1.2
C -0.3 -0.9 -0.7
C 0.9 -0.6 -1.5
N 1.9 0.2 -0.8
B 1.8 1.0 0.3
N 0.7 1.2 1.2
C -0.5 0.6 1.4
N -1.6 1.1 0.8
C -0.2 -1.3 0.6
H -2.5 -1.1 -0.8
H -1.7 -0.3 -2.2
H 1.3 -1.5 -1.9
H 0.6 -0.1 -2.4
H 2.7 0.2 -1.3
H 2.8 1.7 0.5
H 0.9 1.9 1.9
H -0.7 0.1 2.4
H -1.7 0.5 -0.4
H -2.4 0.8 1.3
H 0.8 -1.5 1.0
H -1.0 -1.7 1.1

21
product, 7 kcal/mol relative to the reactant
C -1.6 -1.6 -1.4
C -0.3 -1.2 -0.7
C 0.4 -0.1 -1.3
N 1.6 0.3 -0.6
B 1.8 1.0 0.7
N 0.9 1.6 1.5
C -0.5 1.9 1.5
N -1.1 1.9 0.4
C 0.1 -1.9 0.4
H -2.1 -2.4 -1.0
H -1.4 -1.8 -2.4
H 0.7 -0.4 -2.3
H -0.2 0.8 -1.3
H 2.5 -0.1 -1.0
H 2.9 1.0 1.1
H 1.2 1.8 2.4
H -0.9 2.1 2.4
H -2.3 -0.7 -1.4
H -2.1 2.2 0.6
H 1.0 -1.7 0.9
H -0.5 -2.7 0.8

Changing bonds at start, saddle and product (Å; atoms numbered as listed): C7–C9 1.54, 2.06, 3.97; N8–H18 1.01, 1.39, 3.33; C1–H18 2.77, 1.30, 1.09